Calculated reaction energies (gas phase, electronic energies; products apart; machine-learned potential, ±3 kJ/mol)

Reactions of CO[C@H](O)CO[C@@H](C)F
1. CC(F)OCC=O.CO; reaction energy 64 kJ/mol
2. C=COCC(O)OC.F; reaction energy 91 kJ/mol
3. CC=O.COC(O)CF; reaction energy 60 kJ/mol
4. COC(C)F.COC=O; reaction energy 4 kJ/mol